Calculated start, saddle point and product (gas phase, no zero-point energy; ±0.6 kcal/mol)

CO[C@@]1(C(C)C)CC[C@H]1O → C=CC(CO)(OC)C(C)C

26
reactant, positions in Å
C 2.25 0.62 -0.96
O 0.87 0.93 -0.95
C 0.11 0.27 0.06
C 0.19 -1.25 -0.07
C -0.25 -1.68 -1.47
C -0.60 -2.00 0.99
C 0.35 0.97 1.43
C -0.75 1.99 1.05
C -1.28 0.95 0.05
O -1.75 1.35 -1.21
H 2.72 1.35 -1.61
H 2.69 0.71 0.04
H 2.44 -0.38 -1.34
H 1.24 -1.52 0.06
H -0.14 -2.75 -1.59
H -1.30 -1.42 -1.63
H 0.33 -1.18 -2.24
H -0.47 -3.07 0.85
H -1.67 -1.78 0.92
H -0.27 -1.76 2.00
H 0.07 0.36 2.27
H 1.35 1.37 1.58
H -0.33 2.84 0.51
H -1.42 2.33 1.83
H -1.99 0.29 0.54
H -2.65 1.66 -1.11

26
transition state, 73.4 kcal/mol above the reactant
C 1.86 1.14 -1.05
O 0.45 1.18 -0.98
C -0.13 0.34 0.01
C 0.24 -1.14 -0.21
C 0.05 -1.58 -1.66
C -0.49 -2.10 0.73
C 0.14 0.77 1.46
C 0.41 2.14 1.70
C -1.60 0.59 0.09
O -2.43 -0.03 -0.80
H 2.16 1.96 -1.69
H 2.31 1.27 -0.06
H 2.22 0.21 -1.49
H 1.31 -1.21 0.03
H 0.47 -2.58 -1.80
H -1.01 -1.63 -1.90
H 0.52 -0.90 -2.36
H -0.12 -3.11 0.58
H -1.56 -2.09 0.52
H -0.35 -1.85 1.78
H -1.05 0.51 1.71
H 0.66 0.05 2.09
H 0.31 2.86 0.90
H 0.56 2.50 2.71
H -1.87 1.62 0.37
H -3.32 0.31 -0.68

26
product, 1.7 kcal/mol relative to the reactant
C 1.72 1.21 -1.14
O 0.32 1.21 -0.90
C -0.13 0.35 0.14
C 0.26 -1.13 -0.12
C 0.07 -1.59 -1.56
C -0.47 -2.09 0.82
C 0.41 0.80 1.48
C 0.68 2.07 1.77
C -1.64 0.58 0.20
O -2.30 0.04 -0.93
H 1.90 1.98 -1.89
H 2.29 1.44 -0.24
H 2.07 0.25 -1.54
H 1.33 -1.19 0.12
H 0.57 -2.55 -1.70
H -0.99 -1.72 -1.78
H 0.47 -0.88 -2.28
H -0.07 -3.09 0.71
H -1.53 -2.13 0.56
H -0.39 -1.81 1.87
H -2.02 0.13 1.12
H 0.53 0.05 2.25
H 0.57 2.85 1.02
H 1.04 2.36 2.75
H -1.78 1.66 0.26
H -3.17 0.44 -0.98

Changing bonds at start, saddle and product (Å; atoms numbered as listed): C7-H21 1.09, 1.24, 2.54; C8-C9 1.54, 3.00, 3.17; C9-H21 2.67, 1.71, 1.09


C=CC(S/C=C/CC#N)N(C)C → CN(C)/C=C/CC(C=S)CC#N ([3,3] sigmatropic shift)

26
reactant, positions in Å
C -1.47 -1.41 1.27
C -0.15 -1.23 1.29
C 0.50 0.03 0.80
S 1.39 -0.37 -0.84
C -0.05 -0.76 -1.77
C -0.86 0.17 -2.27
N 1.37 0.65 1.74
C 1.79 1.98 1.33
C 2.50 -0.15 2.18
C -2.14 -0.16 -2.99
C -3.30 0.25 -2.19
N -4.18 0.59 -1.53
H -2.14 -0.63 0.93
H -1.90 -2.34 1.60
H 0.51 -2.03 1.61
H -0.27 0.74 0.52
H -0.29 -1.81 -1.90
H -0.63 1.22 -2.14
H 2.50 1.95 0.49
H 0.92 2.56 1.03
H 2.27 2.47 2.17
H 2.15 -1.10 2.60
H 3.02 0.39 2.96
H 3.20 -0.37 1.37
H -2.19 0.35 -3.96
H -2.21 -1.23 -3.17

26
transition state, 16.4 kcal/mol above the reactant
C -1.52 -0.47 0.32
C -0.31 -0.47 1.00
C 0.40 0.71 1.16
S 1.37 0.38 -1.37
C 0.14 -0.60 -1.93
C -1.19 -0.25 -1.89
N 1.55 0.86 1.86
C 2.32 2.06 1.62
C 2.32 -0.32 2.19
C -2.24 -1.12 -2.53
C -3.57 -0.94 -1.93
N -4.60 -0.76 -1.45
H -2.10 0.44 0.26
H -2.09 -1.38 0.25
H 0.16 -1.41 1.23
H -0.05 1.64 0.84
H 0.38 -1.64 -2.17
H -1.42 0.81 -1.83
H 2.98 1.94 0.75
H 1.65 2.90 1.43
H 2.92 2.29 2.50
H 1.70 -1.03 2.74
H 3.15 -0.03 2.82
H 2.70 -0.80 1.28
H -2.33 -0.90 -3.60
H -1.97 -2.17 -2.44

26
product, -9.0 kcal/mol relative to the reactant
C -1.05 -0.79 -0.35
C 0.10 -0.49 0.56
C 0.06 0.52 1.43
S 1.81 -1.29 -2.83
C 0.36 -1.63 -2.22
C -0.69 -0.64 -1.84
N 1.01 0.85 2.38
C 1.16 2.26 2.65
C 2.26 0.12 2.32
C -1.92 -0.88 -2.74
C -2.99 0.08 -2.45
N -3.81 0.85 -2.19
H -1.88 -0.12 -0.13
H -1.43 -1.81 -0.20
H 0.97 -1.13 0.50
H -0.81 1.17 1.46
H 0.09 -2.67 -2.04
H -0.31 0.37 -2.02
H 1.71 2.78 1.86
H 0.18 2.72 2.75
H 1.70 2.40 3.59
H 2.06 -0.95 2.40
H 2.88 0.42 3.16
H 2.80 0.30 1.39
H -1.65 -0.79 -3.79
H -2.31 -1.89 -2.58

Bond lengths, start to saddle to product (Å; atoms in order): C3-S4 1.91, 2.73, 4.96; C1-C6 3.93, 2.24, 1.54


C=CC(F)S/C=C/S → F/C=C\CC(S)C=S ([3,3] sigmatropic shift)

15
reactant, positions in Å
C -0.75 1.35 1.67
C -1.32 0.94 0.54
C -1.76 -0.47 0.30
S -0.90 -1.24 -1.10
C 0.76 -0.92 -0.62
C 1.68 -0.57 -1.52
F -1.61 -1.23 1.44
S 3.38 -0.55 -1.11
H -0.59 0.67 2.50
H -0.44 2.37 1.79
H -1.47 1.61 -0.29
H -2.81 -0.51 0.01
H 1.02 -1.12 0.41
H 1.41 -0.36 -2.55
H 3.72 0.47 -1.90

15
transition state, 26.3 kcal/mol above the reactant
C 0.09 1.03 0.52
C -1.23 0.85 0.11
C -1.91 -0.31 0.41
S -0.97 -1.60 -1.22
C 0.54 -1.39 -0.54
C 1.20 -0.17 -0.72
F -1.55 -0.98 1.52
S 2.88 -0.06 -0.12
H 0.42 0.55 1.43
H 0.59 1.96 0.28
H -1.64 1.45 -0.69
H -2.95 -0.47 0.16
H 0.87 -2.05 0.25
H 0.99 0.38 -1.62
H 2.99 1.27 -0.22

15
product, -0.8 kcal/mol relative to the reactant
C 0.33 0.77 0.31
C -1.16 0.88 0.17
C -2.03 0.24 0.93
S -0.20 -2.33 -1.93
C 0.46 -1.50 -0.71
C 0.94 -0.09 -0.80
F -1.64 -0.57 1.93
S 2.76 -0.18 -0.63
H 0.58 0.33 1.28
H 0.77 1.76 0.27
H -1.57 1.50 -0.62
H -3.11 0.30 0.85
H 0.59 -1.96 0.27
H 0.70 0.32 -1.78
H 2.91 0.97 0.03

Bond lengths, start to saddle to product (Å; atoms in order): C3-S4 1.81, 2.28, 4.26; C1-C6 4.45, 2.05, 1.53